Computed reactions and their energies (gas phase, electronic energies; products apart; closed-shell steps only; from a machine-learned potential, ±0.6 kcal/mol)

reactant: C[C@H]1[C@H](/[CH:2]=[N:1]/C)CC[C@@H]1[NH2:3]
product: C[C@H]1[C@H]2CC[C@@H]1[NH:3][C@@H:2]2[NH:1]C
bonds: broken N3–H4; formed N1–H4, C2–N3
reaction energy: -1 kcal/mol

reactant: C[C@@H]1[C@@H](N)CC[C@H:2]1/C=[N:1]/C
product: C[C@@H]1[C@@H](N)CC/[C:2]1=C/[NH:1]C
bonds: broken C2–H3; formed N1–H3
reaction energy: +5 kcal/mol

reactant: C/N=[CH:1]/[C@@H:2]1CC[C@H](N)[C@H]1C
product: C[C@@H]1[C@@H](N)CC[CH2:2]1.C[N+]#[C-:1]
bonds: broken C1–C2, C1–H3; formed C2–H3
reaction energy: +23 kcal/mol

reactant: C/N=C/[C@@H]1CC[C@H:1]([NH2:2])[C@H:3]1C
product: C/N=C/C(CC[CH:1]=[NH:2])[CH2:3]C
bonds: broken C1–C3, N2–H4; formed C3–H4
reaction energy: +13 kcal/mol

reactant: C/N=C/[C@@H]1C[CH2:1][C@H:2]([NH2:3])[C@H]1C
product: C/N=C/[C@H](C[CH3:1])[C@H](C)[CH:2]=[NH:3]
bonds: broken C1–C2, N3–H4; formed C1–H4
reaction energy: +13 kcal/mol

reactant: CC1=C[CH2:3][S:2]CPC1=[CH2:1]
product: C/C(C=[CH2:3])=C1\PC[S:2][CH2:1]1
bonds: broken S2–C3; formed C1–S2
reaction energy: -3 kcal/mol

reactant: C=C1C(C)=CC[S:3][CH2:2][PH:1]1
product: C=C(/C(C)=C\C[SH:3])[P:1]=[CH2:2]
bonds: broken P1–H4, C2–S3; formed S3–H4
reaction energy: +16 kcal/mol

reactant: CC1=C[CH2:2]SCPC1=[CH2:1]
product: CC1=C([CH3:1])PCS[CH:2]=C1
bonds: broken C2–H3; formed C1–H3
reaction energy: -2 kcal/mol

reactant: C=C1[PH:1]CSC[CH:2]=[C:3]1C
product: C=C1[P:1]2CSC[CH2:2][C:3]12C
bonds: broken P1–H4; formed P1–C3, C2–H4
reaction energy: +5 kcal/mol

reactant: C=C1PCS[CH2:1][CH:2]=[C:3]1C
product: C=C1PCS[C@H:1]2[CH2:2][C@@:3]12C
bonds: broken C1–H4; formed C1–C3, C2–H4
reaction energy: +6 kcal/mol

reactant: CC[C@@](O)(F)[C@:1]1([NH2:2])C(C)(C)[O:3]1
product: CCC(O)(F)[C:1](C(C)(C)[OH:3])=[NH:2]
bonds: broken C1–O3, N2–H4; formed O3–H4
reaction energy: -12 kcal/mol

reactant: CC[C@@:1]([C@@]1(N)OC1(C)C)([OH:2])[F:3]
product: CC[C:1](C1(N)OC1(C)C)=[O:2].[FH:3]
bonds: broken C1–F3, O2–H4; formed F3–H4
reaction energy: +9 kcal/mol

reactant: CCO[N:1](CCl)[CH2:2][OH:3]
product: CCO[NH:1]CCl.[CH2:2]=[O:3]
bonds: broken N1–C2, O3–H4; formed N1–H4
reaction energy: +22 kcal/mol

reactant: CC[O:1][N:2](CO)[CH2:3][Cl:4]
product: CC[O:1][CH2:3][N:2](CO)[Cl:4]
bonds: broken O1–N2, C3–Cl4; formed O1–C3, N2–Cl4
reaction energy: -7 kcal/mol

reactant: CC[O:1][N:2](CO)[CH2:3]Cl
product: CC[OH:1].OC/[N:2]=[CH:3]/Cl
bonds: broken O1–N2, C3–H4; formed O1–H4
reaction energy: -16 kcal/mol

reactant: CC[O:1][N:2](CO)[CH2:3]Cl
product: CC[OH:1].OC/[N:2]=[CH:3]\Cl
bonds: broken O1–N2, C3–H4; formed O1–H4
reaction energy: -18 kcal/mol

reactant: CC[O:1][N:2](CCl)[CH2:3][OH:4]
product: CC[O:1][CH2:3][N:2](CCl)[OH:4]
bonds: broken O1–N2, C3–O4; formed O1–C3, N2–O4
reaction energy: +2 kcal/mol

reactant: O=C=C=C1O[C@H:1]2[CH2:2]C[C@@H]1C[O:3]2
product: O=C=C=C1O[CH:1]=[CH:2]CC1C[OH:3]
bonds: broken C1–O3, C2–H4; formed O3–H4
reaction energy: +12 kcal/mol

reactant: C(=C=[C:2]1O[C@H]2C[CH2:3][C@@H]1CO2)=[O:1]
product: C(#C[C@@:2]12O[C@H]3C[C@@H:3]1[C@@H]2CO3)[OH:1]
bonds: broken C3–H4; formed O1–H4, C2–C3
reaction energy: +36 kcal/mol

reactant: C(=C=[C:2]1O[C@H]2CC[C@@H]1[CH2:3]O2)=[O:1]
product: C(#C[C@@:2]12O[C@H]3CC[C@@H]1[C@@H:3]2O3)[OH:1]
bonds: broken C3–H4; formed O1–H4, C2–C3
reaction energy: +39 kcal/mol

reactant: C[NH:1][CH:2](CN)[OH:3]
product: C[NH2:1].NC[CH:2]=[O:3]
bonds: broken N1–C2, O3–H4; formed N1–H4
reaction energy: +16 kcal/mol

reactant: C[NH:1][CH:2](CN)[OH:3]
product: C/[N:1]=[CH:2]/CN.[OH2:3]
bonds: broken N1–H4, C2–O3; formed O3–H4
reaction energy: +12 kcal/mol

reactant: CN[CH:1]([OH:2])[CH2:3]N
product: CN/[CH:1]=[CH:3]\N.[OH2:2]
bonds: broken C1–O2, C3–H4; formed O2–H4
reaction energy: +14 kcal/mol

reactant: CN[CH:1]([OH:2])[CH2:3]N
product: CN/[CH:1]=[CH:3]/N.[OH2:2]
bonds: broken C1–O2, C3–H4; formed O2–H4
reaction energy: +16 kcal/mol

reactant: CN[CH:1](O)C[NH2:2]
product: CN[C-:1](O)C[NH3+:2]
bonds: broken C1–H3; formed N2–H3
reaction energy: +71 kcal/mol

reactant: CN[CH:1](CN)[OH:2]
product: CN[C:1](CN)=[O:2].[H:3][H:4]
bonds: broken C1–H3, O2–H4; formed H3–H4
reaction energy: +7 kcal/mol